Computed reactant, transition state and product (electronic energies, gas phase; machine-learned potential, ±0.7 kcal/mol)

CN1COC/C1=N\C=S → CN1COCC12N=CS2 (ring closure (ring of 4))

Start (Å)
C 0.402 -1.507 -1.133
N 0.634 -0.338 -0.313
C 1.630 0.673 -0.639
O 1.602 1.555 0.449
C 0.337 1.423 1.088
C -0.156 0.072 0.652
N -1.144 -0.616 1.183
C -2.400 -0.393 0.834
S -2.921 0.612 -0.394
H -0.481 -2.010 -0.754
H 0.228 -1.196 -2.162
H 1.264 -2.170 -1.089
H 1.345 1.160 -1.578
H 2.625 0.237 -0.727
H -0.383 2.175 0.754
H 0.473 1.482 2.164
H -3.125 -0.963 1.409

Saddle point (Å), 12 kcal/mol above the start
C 0.379 -1.477 -1.210
N 0.383 -0.167 -0.610
C 1.508 0.736 -0.707
O 1.528 1.412 0.526
C 0.166 1.511 0.910
C -0.463 0.215 0.392
N -0.857 -0.798 1.372
C -2.131 -0.672 1.255
S -2.434 0.502 0.013
H -0.583 -1.943 -1.019
H 0.514 -1.403 -2.289
H 1.164 -2.112 -0.794
H 1.387 1.449 -1.533
H 2.440 0.185 -0.831
H -0.303 2.374 0.435
H 0.101 1.590 1.991
H -2.865 -1.208 1.842

Product (Å), 11 kcal/mol from the start
C 0.229 -1.363 -1.299
N 0.222 0.003 -0.814
C 1.518 0.671 -0.687
O 1.500 1.341 0.556
C 0.133 1.547 0.864
C -0.521 0.280 0.346
N -0.650 -0.794 1.364
C -1.933 -0.789 1.396
S -2.410 0.389 0.191
H -0.800 -1.697 -1.420
H 0.712 -1.396 -2.272
H 0.744 -2.044 -0.615
H 1.658 1.387 -1.502
H 2.340 -0.047 -0.679
H -0.265 2.418 0.337
H 0.023 1.666 1.936
H -2.568 -1.383 2.040

Changing bonds at start, saddle and product (Å; atoms numbered as listed): C6–S9 3.00, 2.03, 1.90